[1,3] shift of a group, calculated (gas phase, electronic energies; closed-shell steps only; from a machine-learned potential)

(barrier, reaction energy; kcal/mol)
- CC1CNC(F)=C1Br → C[C@H]1C[C@]1(Br)C(=N)F: 68.3 ± 2.1, 5.8 ± 0.6
- CN(CBr)C(=O)CO → CO/C(CO)=N/CBr: 74.5 ± 0.6, 21.6 ± 0.6
- CC1CNC(F)=C1Br → C[C@H]1C[C@@]1(Br)C(=N)F: 66.8 ± 2.1, 6.3 ± 0.6
- NN1C(=O)COC1=O → NOC1=NC(=O)OC1: 82.4 ± 0.7, 31.9 ± 0.6
- CSC=C=C(O)Cl → C/C(C=S)=C(/O)Cl: 67.5 ± 0.5, -24.1 ± 0.5
- C=C[C@H]1C[C@@H]1SC → CSC1C=CCC1: 53.8 ± 2.1, -24.1 ± 0.5
- OC1=COCP1 → O=CC1(O)CP1: 47.1 ± 2.0, -7.5 ± 0.4
- CC(=O)O[C@H]1C[C@@H]1/C=C\Br → CC(=O)O[C@@H]1CC=C[C@@H]1Br: 50.3 ± 2.1, -28.5 ± 0.7
- C/C=C(\C)CC1CC2=CN2N1 → C/C=C(\C)C[C@H]1CC2=N[C@@H]2N1: 23.1 ± 0.8, -38.9 ± 0.8
- NN1C(=O)COC1=O → NOC1=NC(=O)CO1: 89.2 ± 0.8, 36.3 ± 0.6
- CC1=C(CP)SC[SiH2]1 → C=C1SC[SiH2]C1(C)P: 53.4 ± 0.6, 4.4 ± 0.6
- C=C[C@H]1C[C@@H]1COC → COCC1CC=CC1: 54.5 ± 2.0, -24.1 ± 0.3
- CCO/C(F)=C(\C)OC → CCC(C)(OC)C(=O)F: 66.7 ± 0.7, -34.9 ± 0.6
- NN1C(=O)COC1=O → N/N=C1/COC(=O)O1: 82.5 ± 0.6, 14.7 ± 0.6
- C=C(O)C(O)(CSSC)N=S → C=C(O)/C(CSSC)=N\SO: 53.7 ± 2.2, -14.3 ± 2.1
- C=CC1=C(F)[C@H](C)[C@H](C)O1 → C=CC(=O)[C@@]1(F)[C@@H](C)[C@H]1C: 55.5 ± 2.1, 6.4 ± 0.7
- CN=C=C=C(C)Cl → CC#C/C(Cl)=N/C: 26.6 ± 0.5, -9.3 ± 0.5
- NC1=CN(S)C1Cl → N[C@]1(S)C=N[C@@H]1Cl: 36.5 ± 0.6, -15.2 ± 0.5
- C=C[C@H]1C[C@H]1C=O → O=CC1CC=CC1: 46.5 ± 2.0, -21.1 ± 0.3